Calculated reaction energies (gas phase, electronic energies; products apart; closed-shell steps only)

reaction, reaction energy (kJ/mol)
CN(CN)CF>>C=N.C=NC.F  148 ± 2
CN(CN)CF>>C=N.CNCF  87 ± 2
NC(=O)C1(F)CCCO1>>F.NC(=O)C1=CCCO1  74 ± 3
NC(=O)C1(F)CCCO1>>N=C(O)C1(F)CCCO1  53 ± 3
NC(=O)C1(F)CCCO1>>NC(=O)[C@@H]1OCC[C@@H]1F  32 ± 3
NC(=O)C1(F)CCCO1>>C=CCC(O)(F)C(N)=O  38 ± 3
NC(=O)C1(F)CCCO1>>O=C1NCCCC1(O)F  -27 ± 3
NC(=O)C1(F)CCCO1>>NC(=O)/C(F)=C/CCO  77 ± 3
NC(=O)C1(F)CCCO1>>FC1CCCO1.N=C=O  71 ± 3
C=C[C@@H]1CC=C1[C@H](C)N>>C=C/C=C(\C=C)C(C)N  -46 ± 3
N=C(C#CC=C=O)C1CO1>>N=C(C#CC=C=O)CC=O  -90 ± 3
N=C(C#CC=C=O)C1CO1>>N=C1C#C[C@@H]2C[C@H]1OC2=O  -62 ± 3
N=C(C#CC=C=O)C1CO1>>N=C1C=C=CC(=O)[C@@H]2O[C@H]12  -15 ± 3
COCC(N)([SiH3])P(C)O>>C=C(N)P(C)O.CO[SiH3]  -49 ± 3
COCC(N)([SiH3])P(C)O>>C=PC(N)([SiH3])COC.O  162 ± 3
COCC(N)([SiH3])P(C)O>>COCC(N)[SiH3].CP=O  105 ± 3
COCC(N)([SiH3])P(C)O>>COC.CP(O)C(=N)[SiH3]  93 ± 3
C=N/C(Cl)=C(/C)C(=C)C>>CC1=C(C)C(Cl)=NCC1  -110 ± 3
C=N/C(Cl)=C(/C)C(=C)C>>C[C@@]12CN=C(Cl)[C@]1(C)C2  -72 ± 3
C=N/C(Cl)=C(/C)C(=C)C>>C=NC1(Cl)CC(C)=C1C  5 ± 3
SSC1=CCON1>>S=S=C1CCON1  -4 ± 2
SSC1=CCON1>>N=C(CC=O)SS  -191 ± 2
SSC1=CCON1>>S.S=c1cco[nH]1  -18 ± 2
COC1OCCO1>>COCCOC=O  -24 ± 1
COC1OCCO1>>C=O.CCOC=O  6 ± 1
COC1OCCO1>>C.O=C1OCCO1  -82 ± 1
COC1OCCO1>>CCOC(=O)OC  -110 ± 1